[R]N1C(=O)CC(=O)NC1=O ([1,3] hydrogen shift): calculated barriers for 53 substituents R (gas phase, no zero-point energy; closed-shell steps only; lowest routes found)

R = formyl: O=CN1C(=O)CC(=O)NC1=O → O=CN1C(=O)CC(=O)N=C1O

barrier, reaction energy (kcal/mol)
- 4-aminophenyl  47.2 ± 1.1  17.7 ± 1.1
- trimethylsilyl  46.1 ± 0.9  18.3 ± 0.9
- silyl  47.4 ± 0.7  18.0 ± 0.7
- amino  49.1 ± 0.7  18.9 ± 0.7
- 4-chlorophenyl  47.7 ± 1.1  18.1 ± 1.1
- trifluoromethyl  48.0 ± 0.9  18.9 ± 0.9
- fluoromethyl  48.9 ± 0.8  18.9 ± 0.8
- carboxymethyl  50.5 ± 0.9  19.6 ± 0.9
- ethyl  48.0 ± 0.8  19.1 ± 0.8
- tert-butyl  45.4 ± 0.9  19.8 ± 0.9
- carboxy  50.5 ± 0.8  19.3 ± 0.8
- difluoromethyl  48.3 ± 0.8  17.6 ± 0.8
- H  49.3 ± 0.6  18.4 ± 0.6
- methyl  48.0 ± 0.7  18.9 ± 0.7
- cyano  50.5 ± 0.8  18.0 ± 0.8
- 2-furyl  48.3 ± 1.0  17.9 ± 1.0
- phenoxy  49.0 ± 1.1  19.2 ± 1.1
- hydroxymethyl  48.5 ± 0.8  19.0 ± 0.8
- dimethylamino  47.0 ± 0.8  17.4 ± 0.8
- allyl  48.1 ± 0.8  19.1 ± 0.8
- 4-fluorophenyl  47.6 ± 1.1  18.1 ± 1.1
- vinyl  46.8 ± 0.8  19.1 ± 0.8
- cyclobutyl  46.8 ± 0.9  19.2 ± 0.9
- 2-thienyl  47.9 ± 1.0  17.9 ± 1.0
- chloromethyl  49.1 ± 0.8  19.1 ± 0.8
- carbamoyl  47.6 ± 0.8  17.1 ± 0.8
- trifluoromethoxy  50.0 ± 1.0  18.9 ± 1.0
- propynyl  48.5 ± 0.8  17.9 ± 0.8
- formyl  47.7 ± 0.8  17.3 ± 0.8
- 4-pyridyl  47.8 ± 1.1  18.2 ± 1.1
- methylthio  47.5 ± 0.8  18.1 ± 0.8
- 4-(trifluoromethyl)phenyl  47.9 ± 1.3  18.3 ± 1.3
- 2-oxopropyl  49.0 ± 0.9  19.6 ± 0.9
- ethynyl  49.0 ± 0.8  17.9 ± 0.8
- bromo  48.9 ± 0.7  18.7 ± 0.7
- chloro  49.3 ± 0.7  18.8 ± 0.7
- propargyl  48.6 ± 0.8  19.0 ± 0.8
- cyclopropyl  47.3 ± 0.8  18.6 ± 0.8
- methoxycarbonyl  49.6 ± 0.9  18.4 ± 0.9
- acetamido  48.9 ± 0.9  18.2 ± 0.9
- acetoxy  50.1 ± 0.9  19.4 ± 0.9
- hydroxy  49.6 ± 0.7  18.5 ± 0.7
- isopropenyl  47.8 ± 0.8  18.4 ± 0.8
- isopropyl  46.7 ± 0.8  19.2 ± 0.8
- mercapto  49.3 ± 0.7  19.1 ± 0.7
- dihydroxyboryl  47.4 ± 0.8  20.9 ± 0.8
- dimethylphosphino  45.9 ± 0.8  17.1 ± 0.8
- methoxy  49.1 ± 0.8  18.7 ± 0.8
- fluoro  50.4 ± 0.7  18.7 ± 0.7
- methoxymethyl  49.1 ± 0.8  18.1 ± 0.8
- methylsulfonyl  48.0 ± 0.9  18.8 ± 0.9
- oxiranyl  47.9 ± 0.8  18.3 ± 0.8
- phenyl  47.4 ± 1.1  17.9 ± 1.1